Loss of hydrogen bromide, calculated (gas phase, no zero-point energy; products apart; closed-shell steps only; ±0.6 kcal/mol)

reaction energy in kcal/mol
C/C=C1/CN2CC[C@@H]2[C@]1(O)Br → Br.C/C=C1/CN2CCC2C1=O: 4.5
C=CC(N)(Br)Br → Br.C=CC(=N)Br: 8.0
CC1=C[C@@H](Br)S[C@@H]1Br → Br.Cc1ccsc1Br: 3.0
CC1=C[C@@H](Br)S[C@@H]1Br → Br.Cc1csc(Br)c1: 3.5
C#CNC(Br)C(C)=O → Br.C#C/N=C\C(C)=O: 21.2
C#CNC(Br)C(C)=O → Br.C#C/N=C/C(C)=O: 17.7
C=CC(C)/N=C(/C)Br → Br.C=C=NC(C)C=C: 33.9
O[C@@H]1OCN=N[C@H]1Br → Br.OC1C=NN=CO1: 3.0
CN(C)C(=N)C(C)(F)Br → Br.C=C(F)C(=N)N(C)C: 19.2
N=C(N)C(O)Br → Br.NC1=NC1O: 44.7
C=NC[C@@H](C)C[C@@H](Br)C=O → Br.C=NCC(C)/C=C/C=O: 17.1
C=CC(C)/N=C(/C)Br → Br.CC1=CCC(C)=N1: -2.9